Easiest reactions found, calculated (gas phase, electronic energies; products apart, ions in contact; closed-shell steps only; machine-learned potential)

**CCC1=CCOC(C)=C1CCl**
  C=C/C(CC)=C(/CCl)C(C)=O   barrier 112 ± 3 kJ/mol   reaction energy +19 ± 3 kJ/mol  (ring opening)
  CCC1=C(CCl)[C@]2(C)O[C@@H]2C1   barrier 318 ± 3 kJ/mol   reaction energy +34 ± 3 kJ/mol
  C=C=C(CCl)/C(=C\CO)CC   barrier 341 ± 3 kJ/mol   reaction energy +144 ± 3 kJ/mol
**CCC1=C=CN=NC1**
  C=N/N=C\C#CCC   barrier 85 ± 3 kJ/mol   reaction energy -59 ± 2 kJ/mol  (ring opening)
**CNC(S)CC(C)C**
  C[NH2+]C([S-])CC(C)C   barrier 114 ± 2 kJ/mol   reaction energy +69 ± 2 kJ/mol  ([1,3] hydrogen shift)
  C/N=C/CC(C)C.S   barrier 141 ± 2 kJ/mol   reaction energy +53 ± 2 kJ/mol  (loss of hydrogen sulfide)
  CC(C)C.CNC=S   barrier 331 ± 2 kJ/mol   reaction energy +9 ± 2 kJ/mol
**C=C/C=C/C(C)=[O+]\C(C)=O**
  C=CC1C=C(C)OC(C)=[O+]1   barrier 43 ± 2 kJ/mol   reaction energy +1 ± 2 kJ/mol  (ring closure (ring of 6))
  C/C1=[O+]/C/C=C\C=C(/C)O1   barrier 181 ± 2 kJ/mol   reaction energy +134 ± 2 kJ/mol  (ring closure (ring of 8))
  C=CCC1OC(=C)[O+]=C1C   barrier 278 ± 2 kJ/mol   reaction energy +112 ± 2 kJ/mol
  C=C/C=C/C(=C)O.CC#[O+]   barrier 324 ± 2 kJ/mol   reaction energy +154 ± 2 kJ/mol
**CC[C@H]1[C@H](F)CC[C@@]1(C)O**
  CCC1=CCCC1(C)O.F   barrier 258 ± 3 kJ/mol   reaction energy +47 ± 3 kJ/mol  (loss of hydrogen fluoride)
  C=C1CC[C@@H](F)[C@@H]1CC.O   barrier 313 ± 3 kJ/mol   reaction energy +67 ± 3 kJ/mol  (loss of water)
  CC[C@@H](F)[C@H](CC)C(C)=O   barrier 346 ± 3 kJ/mol   reaction energy +17 ± 3 kJ/mol
  CCCC(F)CCC(C)=O   barrier 348 ± 3 kJ/mol   reaction energy +9 ± 3 kJ/mol
  C.CC[C@@H]1C(=O)CC[C@H]1F   barrier 376 ± 3 kJ/mol   reaction energy +32 ± 3 kJ/mol  (loss of methane)
  C[C@H]1C[C@](C)(O)CC[C@H]1F   barrier 525 ± 9 kJ/mol   reaction energy -32 ± 3 kJ/mol
**SN1CN2CCC12**
  C=NCC/C=N/S   barrier 123 ± 2 kJ/mol   reaction energy -102 ± 2 kJ/mol
  C1=NCC1.C=NS   barrier 189 ± 2 kJ/mol   reaction energy +29 ± 2 kJ/mol  (retro-[2+2] cycloaddition)
  C=C.SN1C=NC1   barrier 291 ± 3 kJ/mol   reaction energy +45 ± 2 kJ/mol  (retro-[2+2] cycloaddition)
**CCC=C=C(C)C(F)[SiH2]C**
  CCC=C=C(C)C[SiH](C)F   barrier 159 ± 3 kJ/mol   reaction energy -248 ± 3 kJ/mol
  C#C[C@H](C)[C@@H](F)[SiH2]C.C=C   barrier 259 ± 3 kJ/mol   reaction energy +127 ± 3 kJ/mol  (loss of ethylene)
  CCC=C=C(C)/C=[SiH]/C.F   barrier 299 ± 3 kJ/mol   reaction energy +98 ± 3 kJ/mol  (loss of hydrogen fluoride)
**NC([SiH3])=C=C=O**
  N=C([SiH3])C=C=O   barrier 180 ± 2 kJ/mol   reaction energy -20 ± 2 kJ/mol  ([1,3] hydrogen shift)
  NC(=[SiH2])C=C=O   barrier 198 ± 2 kJ/mol   reaction energy +62 ± 2 kJ/mol  ([1,3] hydrogen shift)
  NC1=C(C=O)[SiH2]1   barrier 264 ± 2 kJ/mol   reaction energy +3 ± 2 kJ/mol
  NC1=C=C1O[SiH3]   barrier 274 ± 2 kJ/mol   reaction energy +93 ± 2 kJ/mol
  NC(=[SiH2])C#CO   barrier 300 ± 2 kJ/mol   reaction energy +193 ± 2 kJ/mol  ([1,5] hydrogen shift)